Calculated reactions (gas phase, electronic energies; products apart; closed-shell steps only; ±0.7 kcal/mol)

C[C:2](C)(/C(Cl)=C(/ON)[CH3:1])[NH2:3] → C[C:2](C)=C(Cl)C(ON)=[CH2:1].[NH3:3] (loss of ammonia): broken C1-H4, C2-N3; formed N3-H4; barrier 51 kcal/mol; ΔE 9 kcal/mol